Isomers, calculated energies in kcal/mol (electronic energies, gas phase; best shapes found)

CC1C(=O)CCP1C  0.0
CC1=C(O)CCP1C  8.2 ± 0.6
CCP(C)C(C)=C=O  19.3 ± 0.6

C=C(C)[C@@H]1C[C@@](C)(O)CO1  0.0
CO[C@@H]1C[C@@](C)(O)C=C1C  0.3 ± 0.4
C=C1C[C@@](C)(O)C[C@@H]1OC  3.5 ± 0.4
C=C(C)C(CC(C)=O)OC  4.6 ± 0.4
C=C(C)C(/C=C(/C)O)OC  17.0 ± 0.4
C=C(O)CC(OC)C(=C)C  17.5 ± 0.4

C=CC=C=NC(N)=O  0.0
C=CC#CNC(N)=O  9.5 ± 0.6
CC=C=C=NC(N)=O  11.9 ± 0.6
N=C=C=CCC(N)=O  14.2 ± 0.6
C=CC#CNC(=N)O  20.9 ± 0.6
C=CC#C/N=C(/[NH3+])[O-]  36.8 ± 0.6

C=C(Cl)C(N)=O  0.0
C=C(Cl)C(=N)O  11.7 ± 0.4
C=C(O)C(=N)Cl  14.4 ± 0.4
CC1(Cl)N=C1O  38.8 ± 0.4
OC1=C(Cl)CN1  40.5 ± 0.4

C=C[SiH2]SC  0.0
C=C([SiH3])SC  21.6 ± 0.4
CSC(C)=[SiH2]  37.6 ± 0.4

C=C([C@H](C)CC=O)[C@@H](C)NC  0.0
C/C=C1\COCCN(C)C1C  8.8 ± 0.8
C=COC/C(=C\C)C(C)NC  15.4 ± 0.8